[1,3] hydrogen shift, calculated reaction energy and barrier (gas phase, no zero-point energy; closed-shell steps only)

(reaction energy, barrier; kJ/mol)
COCC(CN)N=O | COCC(C=[NH2+])N[O-] | 78 ± 2 | 159 ± 2
O=CCC(F)N=O | O=[NH+]C(F)/C=C/[O-] | 110 ± 9 | 186 ± 2
NC(=O)CC(N=O)c1ccccc1 | N=C(O)CC(N=O)c1ccccc1 | 53 ± 4 | 195 ± 4
CC(=O)NC(C)N=O | C/C([O-])=N/C(C)[NH+]=O | 149 ± 2 | 202 ± 2
C=C(C)BCC(C)=O | C=C(C)B/C=C(/C)O | 5 ± 2 | 205 ± 2
BCC(=O)OC | B/C=C(\O)OC | 42 ± 2 | 208 ± 2
O=CCBC1CC1 | O/C=C\BC1CC1 | 2 ± 2 | 210 ± 2
CC(=O)NCOP(=O)([O-])O | C/C([O-])=N/C[OH+]P(=O)([O-])O | 166 ± 3 | 214 ± 3
COC(=O)CBS(C)=O | CO/C(O)=C/BS(C)=O | 41 ± 3 | 225 ± 3
COC(=O)CBCN | CO/C(O)=C/BCN | 52 ± 2 | 226 ± 2
O=NC(Cc1ccc(C(F)(F)F)cc1)[N+](=O)[O-] | O=N/C(Cc1ccc(C(F)(F)F)cc1)=[N+](/[O-])O | 8 ± 5 | 234 ± 5
COC(=O)C(CF)N=O | COC(=O)/C(CF)=N\O | -57 ± 3 | 242 ± 3
C=C(O)[C@H](C=O)[C@H](Cl)C(C)=S | CC(=O)[C@H](C=O)[C@H](Cl)C(C)=S | -48 ± 3 | 247 ± 3
CSCC(N=O)P(C)C | CSC/C(=N/O)P(C)C | -70 ± 3 | 254 ± 3
COc1ccc(C(CF)N=O)cc1 | COc1ccc(/C(CF)=N/O)cc1 | -69 ± 4 | 263 ± 4
O=NC(C[SiH3])C(F)(F)F | O/N=C(/C[SiH3])C(F)(F)F | -55 ± 3 | 269 ± 3
CC(Cl)N=O | C/C(Cl)=N\O | -68 ± 1 | 270 ± 1
C=CN/C=C/C(C)O | C/C=N/C=C/C(C)O | -16 ± 2 | 272 ± 2
C=C(N)C(C)(N)OCO | CC(=N)C(C)(N)OCO | -13 ± 3 | 277 ± 3
C#CCCC(N=O)OC(C)=O | C#CCC/C(=N\O)OC(C)=O | -52 ± 3 | 282 ± 3
CC(=O)NCBN | C=C(O)NCBN | 101 ± 2 | 283 ± 2
CCO[C@H](C)[C@@H](N)C=N | CCOC(C)/C(N)=C\N | 3 ± 3 | 294 ± 3
CBS(C)(=O)=O | CB=S(C)(=O)O | 278 ± 2 | 299 ± 2
CNCCC(=O)C1CC1 | CNC/C=C(\O)C1CC1 | 35 ± 3 | 300 ± 3
C=CC1CC(=O)C(=S)N1 | C=CC1C=C(O)C(=S)N1 | -12 ± 3 | 322 ± 3